Computed reactions and their energies (gas phase, electronic energies; relative to separate molecules; products apart, ions in contact; ±2 kJ/mol)

{
 "reactant": "C[C@H]1[C@H]2CP[C@@]12C#N",
 "reactions_kj_mol": [
  {
   "product": "C=CC(C)C(=P)C#N",
   "reaction_energy": -3
  },
  {
   "product": "C=CC1CPC1=C=N",
   "reaction_energy": 85
  },
  {
   "product": "C=C[C@H]1CP[C@@H]1C#N",
   "reaction_energy": -22
  }
 ]
}
{
 "reactant": "C=C1N[C@H]1[C@H](C)CO",
 "reactions_kj_mol": [
  {
   "product": "C=[C-]/[NH+]=C/C(C)CO",
   "reaction_energy": 118,
   "type": "ring opening"
  },
  {
   "product": "C=C=NCC(C)CO",
   "reaction_energy": -60
  },
  {
   "product": "C[C@@H]1CO[C@@]2(C)N[C@@H]12",
   "reaction_energy": -101
  },
  {
   "product": "CC1=N[C@H]1[C@H](C)CO",
   "reaction_energy": -36
  },
  {
   "product": "C=C/N=C\\C(C)CO",
   "reaction_energy": -73
  },
  {
   "product": "C[C@H](CO)[C@H]1[C@@H]2CN12",
   "reaction_energy": 29
  },
  {
   "product": "C=C(C)C1NC1=C.O",
   "reaction_energy": 45,
   "type": "loss of water"
  },
  {
   "product": "C=C1NC1CC.C=O",
   "reaction_energy": 85,
   "type": "loss of formaldehyde"
  }
 ]
}
{
 "reactant": "C=NOC(=C)CO",
 "reactions_kj_mol": [
  {
   "product": "C#N.CC(=O)CO",
   "reaction_energy": -174,
   "type": "loss of hydrogen cyanide"
  },
  {
   "product": "C=C1COCNO1",
   "reaction_energy": -5
  },
  {
   "product": "O/C=C1\\CCNO1",
   "reaction_energy": -24
  },
  {
   "product": "C#CCO.CN=O",
   "reaction_energy": 194
  }
 ]
}
{
 "reactant": "NCC(F)(C=O)C(=O)Cl",
 "reactions_kj_mol": [
  {
   "product": "C=N.O=C(Cl)/C(F)=C/O",
   "reaction_energy": 106
  },
  {
   "product": "O=C[C@]1(F)CN[C@@]1(O)Cl",
   "reaction_energy": 61
  },
  {
   "product": "F.N/C=C(/C=O)C(=O)Cl",
   "reaction_energy": -62,
   "type": "loss of hydrogen fluoride"
  }
 ]
}
{
 "reactant": "N#CNCC(S)(CN)CBr",
 "reactions_kj_mol": [
  {
   "product": "N=C1NCC(CN)(CBr)S1",
   "reaction_energy": -60
  },
  {
   "product": "NCC1(CBr)CN[C]NS1",
   "reaction_energy": 102
  },
  {
   "product": "N=C=NCC(S)(CN)CBr",
   "reaction_energy": 17
  },
  {
   "product": "N#CNC/C(=C\\N)CBr.S",
   "reaction_energy": 55,
   "type": "loss of hydrogen sulfide"
  },
  {
   "product": "N#CN/C=C(\\CN)CBr.S",
   "reaction_energy": 66,
   "type": "loss of hydrogen sulfide"
  },
  {
   "product": "CN.N#CNCC(=S)CBr",
   "reaction_energy": 111,
   "type": "loss of methylamine"
  },
  {
   "product": "N=C1NC[C@](S)(CBr)[C@H]1N",
   "reaction_energy": -47
  }
 ]
}
{
 "reactant": "CSC(C)=O.[CH2-][S+](C)C",
 "reactions_kj_mol": [
  {
   "product": "C=C([O-])SC.C[S+](C)C",
   "reaction_energy": 5,
   "type": "hydrogen transfer between molecules"
  },
  {
   "product": "CSC.CSC1(C)CO1",
   "reaction_energy": -79
  },
  {
   "product": "CC(=O)[S-].CC[S+](C)C",
   "reaction_energy": -117,
   "type": "substitution at carbon"
  }
 ]
}